Calculated reactions (gas phase, electronic energies; products apart; closed-shell steps only)

C=C(/C=C1\[S+]=CC=[CH:1]1)[CH2:2]O → C=C(/C=C1\SC=C[CH2:1]1)[CH:2]=[OH+] ([1,5] hydrogen shift): broken C2–H3; formed C1–H3; Ea = 358 ± 9 kJ/mol   energy change 86 ± 3 kJ/mol

CSC(=O)[CH:1]1C(Cl)=C[CH2:2]1 → CSC(=O)/[CH:1]=C(\Cl)C=[CH2:2] (ring opening): broken C1–C2; Ea = 143 ± 3 kJ/mol   energy change -33 ± 3 kJ/mol

CSC(=O)[CH:1]1C(Cl)=C[CH2:2]1 → CSC(=O)/[CH:1]=C(/Cl)C=[CH2:2] (ring opening): broken C1–C2; Ea = 145 ± 3 kJ/mol   energy change -41 ± 3 kJ/mol

CS[C:1](C1C(Cl)=C[CH2:3]1)=[O:2] → CS[C@:1]1([OH:2])[C@H]2C(Cl)=C[C@H:3]21 (rearrangement): broken C3–H4; formed C1–C3, O2–H4; Ea = 289 ± 3 kJ/mol   energy change 162 ± 3 kJ/mol

CSC(=[O:1])[CH:2]1CC=C1Cl → CS/C([OH:1])=[C:2]1/CC=C1Cl ([1,3] hydrogen shift): broken C2–H3; formed O1–H3; Ea = 290 ± 3 kJ/mol   energy change 80 ± 3 kJ/mol

CS[C:1](C1[CH2:3]C=[C:4]1Cl)=[O:2] → CS[C@H:1]1[C@@H]2[CH:3]=C[C@:4]2(Cl)[O:2]1 (rearrangement): broken C3–H5; formed C1–H5, O2–C4; Ea = 359 ± 3 kJ/mol   energy change 134 ± 3 kJ/mol

O=C(S[CH3:1])C1C[CH:2]=[C:3]1Cl → O=C1S[CH2:1][C@:3]2(Cl)[C@H]1C[CH2:2]2 (rearrangement): broken C1–H4; formed C1–C3, C2–H4; Ea = 389 ± 3 kJ/mol   energy change -96 ± 3 kJ/mol

CC[N:1]1N[CH2:2][CH2:3][O:4]1 → CC/[N:1]=[NH+]/[CH2-:2].[CH2:3]=[O:4] (retro-[3+2] cycloaddition): broken N1–O4, C2–C3; Ea = 94 ± 2 kJ/mol   energy change 77 ± 2 kJ/mol

C[CH2:1][N:2]1NCC[O:3]1 → C/[CH:1]=[N:2]\NCC[OH:3] (rearrangement): broken C1–H4, N2–O3; formed O3–H4; Ea = 175 ± 2 kJ/mol   energy change -113 ± 2 kJ/mol

C1C[O:4][N:3]([CH2:2][CH3:1])N1 → C1C[O:4][CH2:2][N:3]([CH3:1])N1 (rearrangement): broken C1–C2, N3–O4; formed C1–N3, C2–O4; Ea = 306 ± 2 kJ/mol   energy change -92 ± 2 kJ/mol

C[CH2:1][N:2]1[NH:3]CC[O:4]1 → C/[CH:1]=[N:2]/[NH:3]CC[OH:4] (rearrangement): broken C1–H5, N2–O4, N3–H6; formed N3–H5, O4–H6; Ea = 355 ± 2 kJ/mol   energy change -114 ± 2 kJ/mol